[4+2] cycloaddition: 6 computed examples (electronic energies, gas phase; relative to separate molecules; machine-learned potential, ±4 kJ/mol)

(reaction energy; kJ/mol)
CPCOC=S.CSC(=O)C=S>>CPCOC1OC(SC)=CSS1  -52
C#CC(=C)NN.O=C1NC1CF>>NNC1=C=CO[C@@]2(C1)N[C@H]2CF  -61
C=C=NCCC.Cc1occc1F>>CCC/N=C1\C[C@@H]2C=C(F)[C@@]1(C)O2  -99
C=C=NCCC.Cc1occc1F>>C=C1[C@@H]2C=C(F)[C@@](C)(O2)N1CCC  -59
C#C/C=C\S.O=C1C2NN12>>S[C@@H]1C=C=C[C@@]2(O1)[C@H]1NN12  6
C#C/C=C1/CN1.CC(Br)C=O>>C[C@@H](Br)[C@@H]1OC=C=C[C@]12CN2  -32